Calculated reactions, lowest barriers found (electronic energies, gas phase; relative to separate molecules; ±0.8 kcal/mol)

{
  "reactant": "COC1CC1=S.NCC1CN1",
  "reactions_kcal_mol": [
    {
      "product": "CO[C@@H]1C[C@@H]1SNC[C@H]1CN1",
      "reaction_energy": -21.5,
      "barrier": 39.4,
      "type": "addition"
    }
  ]
}